Calculated start, saddle point and product (gas phase, electronic energies; ±0.6 kcal/mol)

C/N=C(/COC)SN → C/N=C(/COC)[NH2+][S-] ([1,2] shift of a group)

Start (Å)
C -0.221 2.051 -1.851
N 0.329 1.560 -0.604
C 0.045 0.408 -0.167
C 0.718 -0.104 1.075
O 1.207 -1.394 0.782
C 1.638 -2.064 1.944
S -1.090 -0.803 -0.857
N -2.414 0.204 -1.265
H -1.156 2.578 -1.667
H -0.414 1.246 -2.565
H 0.493 2.749 -2.278
H 1.525 0.578 1.356
H -0.013 -0.156 1.891
H 2.444 -1.515 2.439
H 2.006 -3.039 1.637
H 0.812 -2.193 2.649
H -2.612 0.149 -2.255
H -3.226 -0.094 -0.745

Saddle point (Å), 45 kcal/mol above the start
C 0.201 1.640 -2.324
N 0.510 1.177 -0.999
C -0.186 0.314 -0.411
C 0.123 -0.214 0.962
O 1.111 -1.200 0.858
C 1.481 -1.678 2.130
S -1.269 -1.164 -1.384
N -1.911 0.303 -0.592
H -0.734 2.213 -2.352
H 0.101 0.795 -3.011
H 0.994 2.295 -2.675
H 0.481 0.628 1.566
H -0.781 -0.627 1.425
H 1.934 -0.886 2.735
H 2.207 -2.471 1.975
H 0.618 -2.082 2.667
H -2.275 0.991 -1.235
H -2.535 0.124 0.183

Product (Å), 21 kcal/mol from the start
C 0.081 1.207 -2.494
N 0.558 0.734 -1.200
C -0.273 0.290 -0.375
C 0.054 -0.307 0.959
O 1.432 -0.373 1.137
C 1.756 -1.036 2.340
S -2.244 -1.369 -1.323
N -1.722 0.246 -0.636
H -0.357 2.203 -2.398
H -0.649 0.522 -2.933
H 0.928 1.286 -3.167
H -0.417 0.304 1.747
H -0.412 -1.300 0.990
H 1.385 -0.483 3.208
H 2.838 -1.095 2.388
H 1.335 -2.045 2.357
H -1.972 0.971 -1.302
H -2.251 0.407 0.217

Bond lengths, start to saddle to product (Å; atoms in order): C3–S7 1.80, 2.07, 2.74; C3–N8 2.70, 1.74, 1.47